Isomers by computed energy, kcal/mol (electronic energies, gas phase; best shapes found; ±0.6 kcal/mol)

| isomer | energy |
|---|---|
| CC1=NCC(C)(Br)CC1=N | 0.0 |
| C[C@H]1C(=N)C[C@](C)(Br)C1=N | 0.2 |
| C[C@]1(Br)CC(=N)[C@]2(C)N[C@H]12 | 12.9 |
| C[C@]1(Br)C=C(N)[C@]2(C)N[C@H]12 | 16.1 |
| C[C@H]1N[C@@H]1[C@@](C)(Br)CC#N | 17.9 |

| isomer | energy |
|---|---|
| C=NCNC(=O)C#N | 0.0 |
| C=NC/N=C(\O)C#N | 9.1 |
| N#CC(=O)N1CNC1 | 13.5 |
| C=[NH+]C/N=C(\[O-])C#N | 28.9 |
| C=[NH+]C/N=C(/[O-])C#N | 32.4 |

| isomer | energy |
|---|---|
| CC(CCF)OC(N)=O | 0.0 |
| C[C@H](O)C[C@@H](F)C(N)=O | 5.0 |
| C[C@H]1C[C@@H](F)[C@@](N)(O)O1 | 12.4 |
| C[C@H](O)C[C@@H](F)C(=N)O | 20.3 |
| CC(O)C/C(F)=C(/N)O | 31.5 |
| CC(O)C/C(F)=C(/[NH3+])[O-] | 51.2 |

| isomer | energy |
|---|---|
| C#CO[C@H](C)C(=O)[C@@H]1CN1 | 0.0 |
| C#COC(=C)[C@H](O)[C@@H]1CN1 | 16.3 |
| C#CO[C@]1(C)O[C@@H]1[C@@H]1CN1 | 20.9 |
| C#CO[C@]1(C)O[C-]1[C@@H]1C[NH2+]1 | 81.4 |

| isomer | energy |
|---|---|
| BNC(O)/C(Cl)=N/O | 0.0 |
| O[BH2-]/[NH+]=C\C(Cl)=N\O | 5.3 |
| BN/C(O)=C(/Cl)NO | 6.9 |
| BN[C@H]1O[C@@]1(Cl)NO | 20.4 |

| isomer | energy |
|---|---|
| C=CC(=C)CNC | 0.0 |
| CNCC1=CCC1 | 9.7 |
| C1CC2(C1)CNC2 | 10.0 |
| CN1CC12CCC2 | 15.5 |

| isomer | energy |
|---|---|
| CC(C)=C1CCCS1 | 0.0 |
| CC1=C(S)CC(C)C1 | 0.3 |
| C=CCC(S)=C(C)C | 21.1 |
| C=C(C)[C@]1(S)C[C@@H]1C | 26.3 |

| isomer | energy |
|---|---|
| N/N=C1\N=C(O)[C@H](N)[C@@H]1CS | 0.0 |
| NNC1(CS)C=C(N)C(O)=N1 | 7.6 |
| NNC1=NC(O)=C(N)C1CS | 10.6 |
| NNC1=[NH+]C([O-])=C(N)C1CS | 24.2 |
| N/[NH+]=C1\N=C(O)[C@H](N)[C@H]1C[S-] | 37.0 |

| isomer | energy |
|---|---|
| CC(=S)C1C=NNC1 | 0.0 |
| C=C(S)C1C=NNC1 | 4.3 |
| CC(=S)/C(C)=C/N=N | 12.0 |
| C[C@]1(S)[C@H]2CN=N[C@H]21 | 12.6 |
| C=[NH+]/N=C\C=C(\C)[S-] | 20.8 |
| C/C([S-])=C1/C=N[NH2+]C1 | 21.0 |
| CC(=S)C1[CH-][NH+]=NC1 | 23.3 |
| CC(=S)C1[C]NNC1 | 37.5 |

| isomer | energy |
|---|---|
| CC(CNO)CC(=N)F | 0.0 |
| CC1C[NH+]([O-])C(N)(F)C1 | 9.8 |
| CC(C[NH2+][O-])CC(=N)F | 18.3 |